Calculated start, saddle point and product (gas phase, no zero-point energy; from a machine-learned potential, ±0.03 eV)

C[C@@H]1[C@H](C#N)CCN1N → C=CN(N)CCC=C=N

20
reactant, positions in Å
C -1.3 1.4 0.7
C -0.1 0.7 0.2
C -0.1 0.3 -1.3
C -1.4 -0.0 -1.8
N -2.5 -0.2 -2.2
C 0.9 -1.0 -1.4
C 1.3 -1.2 0.1
N 0.2 -0.6 0.8
N 0.5 -0.5 2.2
H -1.5 2.3 0.1
H -2.2 0.7 0.6
H -1.2 1.6 1.7
H 0.8 1.3 0.4
H 0.3 1.1 -1.9
H 0.3 -1.8 -1.8
H 1.7 -0.8 -2.0
H 2.2 -0.7 0.3
H 1.4 -2.3 0.3
H 1.1 0.3 2.4
H -0.3 -0.4 2.7

20
transition state, 2.89 eV above the reactant
C -1.5 1.2 0.7
C -0.2 0.8 0.4
C 0.2 0.1 -1.7
C -1.2 0.2 -2.0
N -2.3 0.4 -1.7
C 0.8 -1.2 -1.3
C 1.4 -1.0 0.1
N 0.3 -0.5 0.9
N 0.7 -0.3 2.3
H -1.8 2.2 0.7
H -2.2 0.8 -0.6
H -2.1 0.5 1.3
H 0.6 1.6 0.3
H 0.8 0.8 -2.1
H 0.1 -2.0 -1.2
H 1.6 -1.5 -1.9
H 2.2 -0.3 0.1
H 1.7 -1.9 0.6
H 1.3 0.5 2.4
H -0.1 -0.3 2.9

20
product, 2.13 eV relative to the reactant
C -1.4 1.3 1.2
C -0.2 0.9 0.8
C 0.2 -0.0 -2.0
C -1.1 0.2 -2.1
N -2.3 0.4 -2.1
C 0.8 -1.2 -1.3
C 1.3 -0.8 0.1
N 0.3 -0.4 1.0
N 0.9 -0.6 2.4
H -1.7 2.3 1.1
H -2.7 0.9 -1.4
H -2.1 0.5 1.6
H 0.5 1.6 0.4
H 0.8 0.7 -2.5
H -0.0 -1.9 -1.1
H 1.5 -1.7 -1.9
H 2.1 -0.0 -0.0
H 1.8 -1.7 0.5
H 1.4 0.3 2.6
H 0.1 -0.6 3.0

Changing bonds at start, saddle and product (Å; atoms numbered as listed): C1–H11 1.09, 1.48, 2.89; C2–C3 1.54, 2.28, 3.05; N5–H11 2.95, 1.22, 1.02